Isomers, calculated energies in kJ/mol (gas phase, no zero-point energy; best shapes found; machine-learned potential)

isomer,energy
CC1CC(=S)C(=O)O1,0
C/C=C/C(=S)C(=O)O,11 ± 2
CC=C=C(S)C(=O)O,74 ± 2
CC[C@H]1S[C@@]12OC2=O,159 ± 2

---

isomer,energy
C/C=C(/Cl)C=S,0
CCC(Cl)=C=S,26 ± 2
CC1C(S)=C1Cl,139 ± 2
C/C=C(\Cl)[C]S,159 ± 2

---

isomer,energy
CCC(Cl)CCOC(C)=O,0
C[C@]1(O)CC[C@@H](Cl)[C@H]1CO,46 ± 3
CC(=O)CCC(Cl)CCO,52 ± 3
C/C(O)=C/CC(Cl)CCO,92 ± 3
C/C(O)=C\CC(Cl)CCO,107 ± 3

---

isomer,energy
CCNNC=O,0
CCN/N=C/O,48 ± 2
CC[NH2+]/N=[C-]/O,227 ± 2

---

isomer,energy
C=C(CC[O-])P(C)C,0
C=C([CH-]CO)P(C)C,10 ± 2
C=C(CCOC)[P-]C,12 ± 2
CP(C)[C-]1CCOC1,27 ± 2
[CH-]=C(CCO)P(C)C,52 ± 2

---

isomer,energy
C[NH+]=C=C[O-],0
CNC#CO,35 ± 1
C=[NH+]/[C-]=C/O,92 ± 1
C/N=C\[C]O,95 ± 1

---

isomer,energy
C=C(F)C(=C)C(O)OC(N)=O,0
C=C(F)C(C)(C=O)OC(N)=O,6 ± 3
C=C(F)C(C)(OC=N)C(=O)O,45 ± 3
C=C(F)[C@]1(C)OC(=N)O[C@@H]1O,54 ± 3
C/C(F)=C(\C)OC(=N)OC=O,72 ± 3
C=C(F)C(=C)C(O)OC(=N)O,85 ± 3
C=C(F)C(C)(C=O)OC(=N)O,94 ± 3

---

isomer,energy
O=[N+]([O-])CCCCl,0
O=NOCCCCl,10 ± 2
ON1CCC(Cl)O1,27 ± 2
[O-]/[N+](O)=C\CCCl,50 ± 2
[O-]/[N+](O)=C/CCCl,60 ± 2

---

isomer,energy
CO/C([O-])=C1/COC(C(F)(F)F)C1,0
C=C(CC([O-])C(F)(F)F)C(=O)OC,6 ± 4
C=C1C[C@H](C(F)(F)F)O[C@]1([O-])OC,14 ± 4
C=C([CH-]C(O)C(F)(F)F)C(=O)OC,47 ± 4
C=C(C[C-](O)C(F)(F)F)C(=O)OC,114 ± 4

---

isomer,energy
CCC(N)(CN=C=S)OP,0
CCC(N)(CNC#[S+])O[PH-],188 ± 9
CCC([NH3+])(/C=N\[C-]=S)OP,219 ± 3